Computed reactions and barriers (gas phase, no zero-point energy; ±3 kJ/mol)

C[C@@H]1[C@H:1](N=[C:2]=O)[C@:3]1(C(=N)N)[CH3:4]>>CC(/[CH:1]=N\[CH:2]=O)[C:3](C(=N)N)=[CH2:4]
broken C1–C3, C4–H5; formed C2–H5
barrier 189 kJ/mol; reaction energy +48 kJ/mol